Easiest reactions found, calculated (gas phase, electronic energies; reactants and products apart; closed-shell steps only)

Start: CCCO/C=C(\C)N

| product | reaction energy (kcal/mol) | barrier (kcal/mol) |
|---|---|---|
| C=CC.CC(N)C=O | +8.6 ± 0.6 | 47.8 ± 0.6 |

---

Start: CC(=O)/C(C)=N/C(O)(Cl)CBr

| product | reaction energy (kcal/mol) | barrier (kcal/mol) |
|---|---|---|
| CC(=O)/C(C)=N/C(=O)CBr.Cl | +2.1 ± 0.8 | 28.0 ± 0.8 |
| C=C(/N=C(\O)CBr)C(C)=O.Cl | +9.0 ± 0.8 | 37.1 ± 0.8 |
| C=C(/N=C(\Cl)CBr)C(C)=O.O | +15.2 ± 0.8 | 57.0 ± 0.8 |
| CC(=O)/C(C)=N/C(Cl)=C/Br.O | +20.2 ± 0.8 | 76.7 ± 0.8 |

---

Start: C=C(CN)C(=C)/N=N\C

| product | reaction energy (kcal/mol) | barrier (kcal/mol) |
|---|---|---|
| C=N/N=C(\C)C(=C)CN | -18.6 ± 0.6 | 36.3 ± 0.6 |
| C/N=N\C1=C(CN)CC1 | +6.5 ± 0.6 | 43.7 ± 0.6 |
| C=[NH+][N-]C(=C)C(=C)CN | +7.3 ± 0.6 | 61.2 ± 0.7 |

---

Start: NOC(=O)CC=O

| product | reaction energy (kcal/mol) | barrier (kcal/mol) |
|---|---|---|
| O=C1CC(O)NO1 | -7.7 ± 0.5 | 35.8 ± 0.5 |
| NOC(=O)/C=C/O | +2.3 ± 0.5 | 61.9 ± 0.5 |
| NOC(=O)/C=C\O | -4.2 ± 0.5 | 63.7 ± 0.5 |

---

Start: C=C1P(C)CC1(C)CC

| product | reaction energy (kcal/mol) | barrier (kcal/mol) |
|---|---|---|
| C=C.CC1=C(C)P(C)C1 | +21.7 ± 0.6 | 58.9 ± 0.6 |
| C=CP(C)CC(=C)CC | +3.6 ± 0.6 | 79.7 ± 0.6 |

---

Start: NC1(SC(=C=C=O)OCl)CC1

| product | reaction energy (kcal/mol) | barrier (kcal/mol) |
|---|---|---|
| NC1(SC(=O)C(Cl)=C=O)CC1 | -61.2 ± 0.8 | 15.6 ± 2.2 |
| NC1(SCl)CC1.O=C=C=C=O | -47.5 ± 0.8 | 24.9 ± 2.1 |
| N=C1CC1.O=C=CC(=S)OCl | +14.0 ± 0.8 | 29.9 ± 0.8 |
| C=C(N)CC(=C=O)C(=S)OCl | -30.9 ± 0.8 | 42.6 ± 0.8 |

---

Start: C=C(F)C1=C(N)CCNC1

| product | reaction energy (kcal/mol) | barrier (kcal/mol) |
|---|---|---|
| C/C(F)=C1/CNCCC1=N | -0.5 ± 0.7 | 28.3 ± 0.7 |
| NC12CCNCC1=C(F)C2 | +20.3 ± 0.7 | 54.6 ± 0.7 |
| C=C(F)[C-]1C[NH2+]CC=C1N | +46.0 ± 0.7 | 61.8 ± 0.7 |
| N=C1CCNC[C@@]12C[C@@H]2F | +10.8 ± 0.7 | 76.5 ± 2.1 |
| C=NCC/C(N)=C/C(=C)F | +15.3 ± 0.7 | 83.6 ± 2.1 |
| C/C(F)=C1/CN[C@@H]2C[C@]12N | +18.2 ± 0.7 | 87.4 ± 0.7 |

---

Start: C/C=C(\CC)OC1CS1

| product | reaction energy (kcal/mol) | barrier (kcal/mol) |
|---|---|---|
| C=CSC(C)C(=O)CC | -15.9 ± 0.6 | 43.9 ± 0.7 |
| CCC(=O)C(C)CC=S | -18.3 ± 0.6 | 53.0 ± 0.7 |
| C/C=C(\CC)OCC=S | +4.6 ± 0.6 | 53.2 ± 0.6 |
| C=C(S)O/C(=C/C)CC | +2.7 ± 0.6 | 62.6 ± 2.1 |

---

Start: CN(N)C(=O)Br.S=C1COCS1

| product | reaction energy (kcal/mol) | barrier (kcal/mol) |
|---|---|---|
| CN(NC1(S)COCS1)C(=O)Br | -8.6 ± 0.8 | 25.7 ± 0.8 |

---

Start: C=C1CSSN1N

| product | reaction energy (kcal/mol) | barrier (kcal/mol) |
|---|---|---|
| C=C(CS[S-])N=[NH2+] | +16.3 ± 2.1 | 21.0 ± 2.1 |
| C=C(C=S)N(N)S | +19.3 ± 0.5 | 64.3 ± 2.1 |

---

Start: F[C@H]1O[C@@]2(OCNO2)O1

| product | reaction energy (kcal/mol) | barrier (kcal/mol) |
|---|---|---|
| O=C1OCNO1.O=CF | -15.1 ± 0.7 | 24.3 ± 0.6 |
| N=CO[C@]1(O)O[C@H](F)O1 | -31.0 ± 0.6 | 64.6 ± 2.1 |

---

Start: CCSC#CO.SC1=NCCS1

| product | reaction energy (kcal/mol) | barrier (kcal/mol) |
|---|---|---|
| CCSC=C=O.S=C1NCCS1 | -40.5 ± 0.8 | -11.0 ± 0.9 |
| CCS/C=C(\O)N1CCSC1=S | -58.7 ± 0.8 | 17.7 ± 0.9 |